Lowest calculated barriers found (electronic energies, gas phase; reactants and products apart)

reaction, barrier, reaction energy (kcal/mol)
O=C1CC=C=N1 >> C=CC#N.[C-]#[O+]  5.7 ± 2.0  -55.8 ± 2.0
O=C1CC=C=N1 >> C#C/N=C1\CO1  34.1 ± 2.0  8.0 ± 2.0
N#CC1=C(S)C1.NCC1NC1=O >> N#C[C@@]1([C@@]2(O)N[C@@H]2CN)CC1=S  24.5 ± 0.9  -35.9 ± 0.8
N#CC1=C(S)C1.NCC1NC1=O >> NC[C@@H]1N[C@]12N=C=C1C[C@]1(S)O2  40.8 ± 0.8  24.0 ± 0.8
N#CC1=C(S)C1.NCC1NC1=O >> N#C[C@@]1(O[C@@H]2N[C@H]2CN)CC1=S  52.3 ± 0.9  -13.7 ± 0.8
N#CC1=C(S)C1.NCC1NC1=O >> N=C(NCC1NC1=O)C1=C(S)C1  54.0 ± 0.8  -18.2 ± 0.8
SCCC/C=C/CCl >> C=CC(Cl)CCCS  49.0 ± 0.6  -0.4 ± 0.6
SCCC/C=C/CCl >> ClCCC1CCCS1  50.4 ± 0.6  -20.2 ± 0.6
SCCC/C=C/CCl >> C=C/C=C\CCS.Cl  57.8 ± 0.6  14.3 ± 0.6
SCCC/C=C/CCl >> C=C/C=C/CCS.Cl  58.5 ± 0.6  14.0 ± 0.6
SCCC/C=C/CCl >> ClCC1CCCCS1  59.7 ± 2.1  -20.2 ± 0.6
SCCC/C=C/CCl >> C=CC/C=C/CCl.S  74.1 ± 0.6  20.8 ± 0.6
SCCC/C=C/CCl >> C=S.CC/C=C/CCl  90.9 ± 0.6  26.2 ± 0.6
SCCC/C=C/CCl >> S[C@@H]1CCC[C@H]1CCl  97.5 ± 0.6  -17.4 ± 0.6
CC(C)(O)C1BC1 >> BC(=C)C(C)(C)O  31.6 ± 0.5  -12.6 ± 0.5
CC(C)(O)C1BC1 >> BCC(C)(O)C=C  42.1 ± 0.5  -6.8 ± 0.5
CC(C)(O)C1BC1 >> CC(C)=C1BC1.O  60.2 ± 0.5  16.1 ± 0.5
CC(C)(O)C1BC1 >> C=C(C)C1BC1.O  66.8 ± 0.5  15.9 ± 0.5
COC1=C(C)C=CC1 >> COC1=CCC=C1C  31.2 ± 0.3  -4.8 ± 0.3
COC1=C(C)C=CC1 >> COC1C=CC=C1C  34.8 ± 0.3  5.2 ± 0.3
COC1=C(C)C=CC1 >> CC1(C)C=CCC1=O  51.1 ± 2.0  -22.2 ± 0.3
C=C1CC1=N.S=CN1OP1 >> N=C1CC1CP1ON1C=S  12.5 ± 0.7  -43.2 ± 0.7
C=C1CC1=N.S=CN1OP1 >> C1SC(N2OP2)NC2=C1C2  20.1 ± 0.7  -20.2 ± 0.8
C=C1CC1=N.S=CN1OP1 >> C1C2=C1NSC(N1OP1)C2  23.7 ± 0.7  -16.2 ± 0.8
C=C1CC1=N.S=CN1OP1 >> N=C1C=C1CSCN1OP1  24.1 ± 0.7  -19.1 ± 0.7
C=C1CC1=N.S=CN1OP1 >> CC1=C(NP2ON2C=S)C1  27.3 ± 0.7  -47.7 ± 0.7
N=CC(N=S)C(=S)S >> N/C=C\N=S.S=C=S  13.3 ± 2.1  -20.5 ± 2.1
N=CC(N=S)C(=S)S >> N=CC([NH+]=S)C(=S)[S-]  17.2 ± 2.1  3.9 ± 2.1
N=CC(N=S)C(=S)S >> N=CC1NSSC1=S  33.0 ± 2.1  -36.8 ± 2.1
N=CC(N=S)C(=S)S >> S=C(S)C1=NSNC1  34.0 ± 2.1  -33.8 ± 2.1
N=CC(N=S)C(=S)S >> N=CC(N=S)=C(S)S  42.2 ± 2.1  -10.1 ± 2.1
C[C@@H]1CS[C@@](C)(O)C1 >> CC(=O)CC(C)CS  43.8 ± 0.6  6.8 ± 0.6
C[C@@H]1CS[C@@](C)(O)C1 >> C=C1CC(C)CS1.O  67.0 ± 0.6  14.9 ± 0.6
C[C@@H]1CS[C@@](C)(O)C1 >> C/C(O)=C/C(C)CS  67.4 ± 0.6  17.8 ± 0.6
C[C@@H]1CS[C@@](C)(O)C1 >> CC(=S)CC(C)CO  75.5 ± 0.6  19.1 ± 0.6
C[C@@H]1CS[C@@](C)(O)C1 >> CC(=O)SCC(C)C  87.0 ± 0.6  -0.8 ± 0.6